Computed reactions, easiest found (gas phase, no zero-point energy; products apart; closed-shell steps only; ±3 kJ/mol)

{"reactant": "C=C(C)CC(O)ON", "reactions_kj_mol": [{"product": "C=C(C)C.NOC=O", "barrier": 177, "reaction_energy": 15}, {"product": "CC1(C)CC(O)ON1", "barrier": 222, "reaction_energy": -58}, {"product": "C=C(C)CC=O.NO", "barrier": 260, "reaction_energy": 66}, {"product": "C[C@H]1CO[C@H](ON)C1", "barrier": 339, "reaction_energy": -27}]}


{"reactant": "CO[C@H](C)C[C@@H]1CN1", "reactions_kj_mol": [{"product": "C/N=C/CC(C)OC", "barrier": 283, "reaction_energy": -50}]}


{"reactant": "C=C1C2=C[C@H]2O[C@@]1(F)Cl", "reactions_kj_mol": [{"product": "C=C(C(=O)F)C1(Cl)C=C1", "barrier": 89, "reaction_energy": -134}, {"product": "FC1=C(CCl)C2=CC2O1", "barrier": 169, "reaction_energy": 11, "type": "[1,3] shift of a group"}, {"product": "F[C@@]1(Cl)O[C@H]2C3=C1C[C@H]32", "barrier": 274, "reaction_energy": 143, "type": "ring closure (ring of 4)"}]}


{"reactant": "CN/C=C1\\CCCC1C", "reactions_kj_mol": [{"product": "C/N=C/[C@H]1CCC[C@H]1C", "barrier": 290, "reaction_energy": -9, "type": "[1,3] hydrogen shift"}, {"product": "C=C/C(=C/NC)CCC", "barrier": 461, "reaction_energy": 52}]}